Computed reactions, easiest found (gas phase, no zero-point energy; products apart; closed-shell steps only; from a machine-learned potential)

product, barrier, reaction energy (eV)

# CC1(F)CNCC=N1
CC1=NC=CNC1.F	2.31 ± 0.02	0.38 ± 0.02
C=C1CNCC=N1.F	2.55 ± 0.02	0.74 ± 0.03
C=C(F)CNCC=N	3.06 ± 0.03	1.01 ± 0.03
C=NCC/N=C(/C)F	3.26 ± 0.03	0.51 ± 0.02
C.FC1=NC=CNC1	3.35 ± 0.03	0.60 ± 0.02
CN/C=C\N=C(/C)F	4.72 ± 0.03	0.52 ± 0.02

* * *

# CN[C@H]1C=CS[C@H]1C
C=N.CC1C=CCS1	2.23 ± 0.02	0.74 ± 0.02
CN[C@@H]1[C@H](C)[C@@H]1C=S	2.69 ± 0.09	0.96 ± 0.03
C=CC(/C=C\S)NC	2.87 ± 0.09	0.95 ± 0.02
C/C=C(/CC=S)NC	3.15 ± 0.02	0.61 ± 0.03
C[C@@H]1SC[C@H]2[C@@H]1N2C	3.35 ± 0.02	0.39 ± 0.02
CN[C@H]1[C@@H]2CS[C@H]1C2	3.57 ± 0.09	0.55 ± 0.02

* * *

# C=C(NC)C(C)N(C)N
C=NC(C)C(=C)NC.N	3.10 ± 0.03	-0.49 ± 0.03